Calculated barriers (electronic energies, gas phase; relative to separate molecules; closed-shell steps only)

reaction, barrier (kcal/mol)
C#C[C@H](C)[C@H]1BC1>>BC(=C)C(C)C#C  32 ± 1
C#C[C@H](C)[C@H]1BC1>>B/C=C/C(C)C#C  35 ± 1
C#C[C@H](C)[C@H]1BC1>>B1C=C1.C=C=CC  42 ± 1
CCC(O)=S.C[N+]12C=C1[CH-]2>>CCC(=O)SC1[C-]2C[N+]21C  -12 ± 1
C#CC(Br)=C=C.C=NN=C>>C=NN1CC=C=C(Br)C1=C  18 ± 1
C#CC(Br)=C=C.C=NN=C>>C=NN1C=C=C(Br)C(=C)C1  25 ± 1
CC#CO[C@H]1C[C@H]1N>>C=CC=N.CC#CO  33 ± 1
CC#CO[C@H]1C[C@H]1N>>CC=C=O.NC1C=C1  46 ± 1
CC#CO[C@H]1C[C@H]1N>>C/C=C1\N[C@@H]2C[C@@H]2O1  65 ± 2
CC#CO[C@H]1C[C@H]1N>>CC#COC(C)C=N  73 ± 1
F[C@]1(Br)OC[C@@H]2OC[C@@H]21>>F[C@@]12CO[C@@H](CO1)[C@H]2Br  58 ± 1
F[C@]1(Br)OC[C@@H]2OC[C@@H]21>>C=CC(F)(Br)OCC=O  65 ± 1
F[C@]1(Br)OC[C@@H]2OC[C@@H]21>>C=O.FC1(Br)C=CCO1  67 ± 1
F[C@]1(Br)OC[C@@H]2OC[C@@H]21>>OC[C@H]1C=CO[C@]1(F)Br  71 ± 1
F[C@]1(Br)OC[C@@H]2OC[C@@H]21>>FC1=CCOC(Br)CO1  71 ± 1
F[C@]1(Br)OC[C@@H]2OC[C@@H]21>>F[C@]1(Br)O[C@H]2C[C@@H]1CO2  88 ± 1
CC(C(=O)CC=O)=[N+]([O-])[O-]>>C/C(C(=O)/C=C/[O-])=[N+](\[O-])O  18 ± 1
CC(C(=O)CC=O)=[N+]([O-])[O-]>>C=C([O-])C(=O)/C(C)=[N+](/[O-])O  67 ± 1
CC(C(=O)CC=O)=[N+]([O-])[O-]>>CC(C(=O)/C=C/O)=[N+]([O-])[O-]  77 ± 1